Lowest calculated barriers found (gas phase, electronic energies; products apart; ±3 kJ/mol)

Reactant: CCO[C@]1(Br)C[Si@@H](C)N2NP21
Product: Br.CCOC1=C[SiH](C)N2NP12
Reaction energy: +73 kJ/mol
Barrier: 118 kJ/mol

Reactant: CCO[C@]1(Br)C[Si@@H](C)N2NP21
Product: CCO[C@H]1C[Si@@](C)(Br)N2NP12
Reaction energy: -140 kJ/mol
Barrier: 184 kJ/mol

Reactant: CCO[C@]1(Br)C[Si@@H](C)N2NP21
Product: CCOC1=[P+](Br)N(N)[Si-](C)C1
Reaction energy: +103 kJ/mol
Barrier: 268 kJ/mol

Reactant: CCO[C@]1(Br)C[Si@@H](C)N2NP21
Product: C=C.C[Si@@H]1C[C@](O)(Br)P2NN12
Reaction energy: +78 kJ/mol
Barrier: 281 kJ/mol